Computed reactant, transition state and product (gas phase, electronic energies; ±2 kJ/mol)

CC/C=C/N(C)C=O → C#CCC.C/N=C/O

19
reactant, positions in Å
C 0.58 -2.10 1.62
C -0.72 -2.00 0.84
C -0.89 -0.77 -0.01
C 0.04 0.19 -0.09
N -0.00 1.38 -0.85
C 1.16 2.24 -0.76
C -1.05 1.74 -1.65
O -2.08 1.11 -1.81
H 0.69 -1.27 2.31
H 0.60 -3.02 2.20
H 1.44 -2.11 0.95
H -1.57 -2.04 1.53
H -0.83 -2.87 0.19
H -1.80 -0.66 -0.56
H 0.97 0.11 0.46
H 2.05 1.72 -1.09
H 1.00 3.11 -1.39
H 1.30 2.58 0.27
H -0.86 2.70 -2.14

19
transition state, 301 kJ/mol above the reactant
C 0.21 -2.67 1.76
C -0.84 -2.08 0.82
C -0.48 -0.77 0.22
C 0.47 0.06 0.24
N 0.20 1.63 -0.87
C 1.22 2.65 -0.97
C -0.88 1.73 -1.54
O -1.83 0.83 -1.50
H 0.40 -1.99 2.59
H -0.11 -3.63 2.16
H 1.15 -2.82 1.22
H -1.79 -1.97 1.35
H -1.05 -2.78 0.01
H -1.48 0.10 -0.86
H 1.44 0.40 0.55
H 2.15 2.21 -1.33
H 0.92 3.45 -1.65
H 1.40 3.08 0.01
H -1.08 2.58 -2.20

19
product, 158 kJ/mol relative to the reactant
C -0.35 -3.53 2.01
C -0.95 -2.50 1.05
C -0.07 -1.36 0.84
C 0.69 -0.43 0.69
N 0.66 2.32 -1.11
C 1.32 3.55 -1.48
C -0.48 2.12 -1.62
O -1.22 1.03 -1.37
H -0.16 -3.08 2.98
H -1.03 -4.37 2.14
H 0.59 -3.91 1.62
H -1.91 -2.14 1.44
H -1.17 -2.97 0.09
H -0.74 0.47 -0.74
H 1.31 0.42 0.50
H 2.28 3.32 -1.95
H 0.74 4.16 -2.18
H 1.52 4.15 -0.59
H -0.98 2.80 -2.31

Changing bonds at start, saddle and product (Å; atoms numbered as listed): C3–H14 1.08, 1.71, 2.51; C4–N5 1.41, 1.95, 3.29; O8–H14 2.19, 1.03, 0.97